Calculated start, saddle point and product (gas phase, electronic energies; from a machine-learned potential, ±0.6 kcal/mol)

FCNC1CN=NC1 → C=NC1CN=NC1.F (loss of hydrogen fluoride)

Reactant (Å):
F 1.833 -1.552 1.041
C 1.761 -1.201 -0.326
N 0.496 -0.741 -0.724
C 0.025 0.491 -0.109
C -0.628 0.321 1.265
N -2.086 0.247 0.992
N -2.362 0.642 -0.151
C -1.148 1.069 -0.892
H 2.503 -0.419 -0.466
H 2.026 -2.097 -0.879
H -0.201 -1.474 -0.705
H 0.868 1.179 -0.074
H -0.310 -0.568 1.799
H -0.475 1.189 1.909
H -1.201 0.711 -1.917
H -1.155 2.159 -0.900

Transition state (Å), 44.8 kcal/mol above it:
F 0.830 -2.398 0.921
C 1.849 -0.973 -0.520
N 0.617 -0.641 -0.632
C 0.064 0.606 -0.121
C -0.569 0.339 1.253
N -2.027 0.361 1.020
N -2.331 0.729 -0.122
C -1.136 1.069 -0.938
H 2.579 -0.214 -0.270
H 2.137 -1.985 -0.736
H 0.033 -1.485 -0.531
H 0.869 1.335 -0.090
H -0.266 -0.636 1.648
H -0.340 1.118 1.979
H -1.217 0.586 -1.909
H -1.147 2.146 -1.090

Product (Å), at 3.3 kcal/mol:
F -0.560 -2.994 -0.511
C 1.933 -0.759 -0.677
N 0.708 -0.677 -0.361
C 0.197 0.608 0.088
C -0.465 0.463 1.459
N -1.926 0.512 1.219
N -2.202 0.809 0.051
C -0.993 1.035 -0.775
H 2.606 0.098 -0.624
H 2.328 -1.712 -1.008
H -0.169 -2.135 -0.448
H 0.991 1.359 0.092
H -0.224 -0.478 1.949
H -0.221 1.280 2.136
H -1.084 0.455 -1.691
H -0.971 2.093 -1.034

Bond lengths, start to saddle to product (Å; atoms in order): F1-C2 1.41, 2.27, 3.35; N3-H11 1.01, 1.03, 1.70; F1-H11 2.68, 1.89, 0.95


CC([O-])(/C=C/[SiH3])CC#N → CC(=O)C([CH-][SiH3])CC#N ([1,2] shift of a group)

Reactant (Å):
C -1.402 0.870 -0.096
C -0.562 -0.116 -0.469
C 0.500 -0.834 0.357
O 0.173 -2.127 0.388
C 0.650 -0.203 1.753
Si -2.756 1.442 -1.188
H -1.271 1.312 0.888
H -0.687 -0.584 -1.444
H -0.292 -0.318 2.288
H 0.925 0.857 1.730
H 1.416 -0.757 2.293
H -2.678 2.896 -1.490
H -2.710 0.721 -2.480
H -4.114 1.248 -0.616
C 1.849 -0.592 -0.433
C 2.998 -1.204 0.227
N 3.932 -1.638 0.757
H 2.070 0.470 -0.574
H 1.722 -1.064 -1.408

Transition state (Å), 15.1 kcal/mol above it:
C -1.298 0.573 -0.008
C -0.404 -0.469 -0.272
C 0.193 -1.291 0.802
O 0.347 -2.496 0.684
C 0.586 -0.598 2.087
Si -2.360 1.276 -1.285
H -1.257 1.036 0.974
H -0.545 -1.044 -1.181
H -0.248 -0.668 2.788
H 0.814 0.454 1.930
H 1.447 -1.112 2.506
H -1.966 2.594 -1.876
H -2.447 0.350 -2.447
H -3.755 1.531 -0.822
C 1.521 0.230 -0.791
C 2.721 -0.422 -0.393
N 3.649 -1.008 0.005
H 1.401 1.215 -0.353
H 1.367 0.229 -1.866

Product (Å), at 2.0 kcal/mol:
C -0.986 0.731 -0.323
C 0.208 -0.174 -0.426
C 0.038 -1.215 0.655
O -0.286 -2.365 0.416
C 0.280 -0.768 2.085
Si -2.334 0.837 -1.472
H -1.027 1.362 0.561
H 0.216 -0.719 -1.373
H -0.283 -1.410 2.756
H 0.022 0.276 2.248
H 1.345 -0.900 2.295
H -2.020 1.326 -2.865
H -3.105 -0.411 -1.804
H -3.347 1.798 -0.943
C 1.533 0.615 -0.300
C 2.740 -0.219 -0.266
N 3.672 -0.905 -0.230
H 1.505 1.216 0.608
H 1.592 1.304 -1.140

Changing bonds at start, saddle and product (Å; atoms numbered as listed): C3-C15 1.58, 2.57, 2.55; C2-C15 2.46, 2.11, 1.55


CCC1(C=N)CC1 → CCC1=CNCC1 ([1,3] shift of a group)

Reactant (Å):
C -0.790 -0.534 1.947
C -0.887 0.508 0.839
C 0.047 0.212 -0.310
C -0.274 -1.005 -1.094
N 0.572 -1.564 -1.864
C 1.498 0.581 -0.182
C 0.622 1.366 -1.104
H 0.218 -0.560 2.362
H -1.487 -0.321 2.755
H -1.015 -1.532 1.567
H -1.914 0.563 0.467
H -0.649 1.496 1.239
H -1.300 -1.372 -0.984
H 0.151 -2.358 -2.338
H 1.801 1.045 0.747
H 2.203 -0.101 -0.632
H 0.748 1.204 -2.165
H 0.322 2.361 -0.808

Transition state (Å), 55.4 kcal/mol above it:
C -1.256 -0.089 1.967
C -1.248 0.659 0.635
C -0.203 0.184 -0.332
C -0.198 -1.142 -0.790
N 0.875 -1.778 -1.185
C 2.105 0.359 -0.737
C 0.852 1.110 -0.880
H -0.294 0.003 2.472
H -2.031 0.295 2.630
H -1.442 -1.151 1.806
H -2.232 0.548 0.165
H -1.115 1.728 0.812
H -1.176 -1.630 -0.839
H 0.623 -2.574 -1.772
H 2.419 0.058 0.251
H 2.668 -0.005 -1.579
H 0.653 1.400 -1.913
H 0.862 2.015 -0.268

Product (Å), at -13.0 kcal/mol:
C -1.496 0.878 1.760
C -1.522 0.649 0.249
C -0.301 -0.049 -0.246
C -0.211 -1.284 -0.750
N 1.119 -1.705 -0.959
C 1.912 -0.462 -0.973
C 1.105 0.485 -0.077
H -0.643 1.491 2.048
H -2.401 1.385 2.095
H -1.419 -0.071 2.289
H -2.404 0.066 -0.021
H -1.619 1.617 -0.253
H -1.019 -1.979 -0.927
H 1.244 -2.270 -1.785
H 2.924 -0.640 -0.616
H 1.959 -0.049 -1.986
H 1.215 1.528 -0.372
H 1.421 0.401 0.968

Bond lengths, start to saddle to product (Å; atoms in order): C3-C6 1.50, 2.35, 2.37; N5-C6 2.88, 2.51, 1.47